Isomers by computed energy, kJ/mol (gas phase, electronic energies; best shapes found; ±3 kJ/mol)

C[C@]1(Br)C=NB(S)[C@@H]1NN  0
CC(Br)(/C=N/N)C/N=B\S  19
C=NB(S)/C(NN)=C(\C)Br  32
CC1(Br)CN=[B-](S)/C1=[NH+]\N  50

C=CCC(=C=S)CC  0
CC[C@]12C[C@H]1CC2=S  8
C=C1CC1(C=S)CC  51
C=CCSC#CCC  54